Reactions found by calculation (gas phase, electronic energies; reactants and products apart; closed-shell steps only)

C=[C:1]=C(C1CC1)[N:2](C)[S:3]C#[N:4] → C=[C:1](/C(C1CC1)=[N:2]/C)[N:4]=C=[S:3] ([3,3] sigmatropic shift): broken N2–S3; formed C1–N4; Ea = 26.8 ± 0.8 kcal/mol, ΔE -32.2 ± 0.8 kcal/mol

C=C=C(C1CC1)[N:1]([CH3:2])[S:3]C#[N:4] → C(=[S:3])=[NH:4].C=C=C(C1CC1)[N:1]=[CH2:2] (fragmentation): broken N1–S3, C2–H5; formed N4–H5; Ea = 44.9 ± 0.8 kcal/mol, ΔE +6.5 ± 0.8 kcal/mol

N#CS[N:3]([C:2](=C=[CH2:1])C1CC1)[CH3:4] → C([CH3:1])#[C:2]C1CC1.N#CS[N:3]=[CH2:4] (fragmentation): broken C2–N3, C4–H5; formed C1–H5; Ea = 56.0 ± 0.8 kcal/mol, ΔE +19.3 ± 0.8 kcal/mol

CN(SC#N)C(=C=[CH2:1])[CH:2]1C[CH2:3]1 → CN(SC#N)/C(C#[CH:1])=[CH:2]\C[CH3:3] (rearrangement): broken C1–H4, C2–C3; formed C3–H4; Ea = 75.2 ± 0.8 kcal/mol, ΔE -4.7 ± 0.8 kcal/mol

C1SCC([CH:1]2[CH2:2][CH2:3][CH2:4]2)S1 → C1SCC([CH:1]=[CH2:4])S1.[CH2:2]=[CH2:3] (retro-[2+2] cycloaddition): broken C1–C2, C3–C4; Ea = 68.2 ± 2.1 kcal/mol, ΔE +23.5 ± 0.6 kcal/mol

C1CC([CH:3]2C[S:2][CH2:1][S:4]2)C1 → C1CC([CH:3]2C[S:2]2)C1.[CH2:1]=[S:4] (fragmentation): broken C1–S2, C3–S4; formed S2–C3; Ea = 73.3 ± 2.1 kcal/mol, ΔE +41.9 ± 0.6 kcal/mol

C1C[CH:3]([CH:1]2CSC[S:2]2)C1 → C1C[C:3](=[CH:1]CSC[SH:2])C1 (rearrangement): broken C1–S2, C3–H4; formed S2–H4; Ea = 75.2 ± 2.1 kcal/mol, ΔE +20.5 ± 0.6 kcal/mol

C1CC([CH:3]2SC[S:1][CH2:2]2)C1 → C1CC([C:3](SC[SH:1])=[CH2:2])C1 (rearrangement): broken S1–C2, C3–H4; formed S1–H4; Ea = 75.8 ± 0.6 kcal/mol, ΔE +18.6 ± 0.6 kcal/mol

C1CC(C2S[CH2:1][S:2][CH2:3]2)C1 → C1CC(C(S[CH3:1])[CH:3]=[S:2])C1 (rearrangement): broken C1–S2, C3–H4; formed C1–H4; Ea = 76.8 ± 2.1 kcal/mol, ΔE +17.0 ± 0.6 kcal/mol

COC1=[C:1](C)[SiH2][O:2][CH2:3]1 → COC([C:1]1(C)[SiH2][O:2]1)=[CH2:3] ([1,3] shift of a group): broken O2–C3; formed C1–O2; Ea = 70.7 ± 2.1 kcal/mol, ΔE +32.4 ± 0.6 kcal/mol

C[C:3]1=C([O:2][CH3:1])CO[SiH2]1 → C[C:3]1([CH3:1])[SiH2]OCC1=[O:2] ([1,3] shift of a group): broken C1–O2; formed C1–C3; Ea = 77.2 ± 2.1 kcal/mol, ΔE -17.1 ± 0.6 kcal/mol

CC1=C([O:1]C)[CH2:2]O[SiH2]1 → CC1=C([OH+:1]C)[CH-:2]O[SiH2]1 ([1,3] hydrogen shift): broken C2–H3; formed O1–H3; Ea = 93.7 ± 0.6 kcal/mol, ΔE +90.1 ± 0.6 kcal/mol

COC1=C(C)[SiH2:1][O:2][CH2:3]1 → CO/C(=C(\C)[SiH3:1])[CH:3]=[O:2] (rearrangement): broken Si1–O2, C3–H4; formed Si1–H4; Ea = 94.2 ± 0.6 kcal/mol, ΔE +36.8 ± 0.6 kcal/mol

COC1=C(C)[SiH2:1][O:2][CH2:3]1 → CO/C(=C(\C)[SiH:1]=[O:2])[CH3:3] (rearrangement): broken Si1–H4, O2–C3; formed C3–H4; Ea = 97.0 ± 0.6 kcal/mol, ΔE +7.5 ± 0.6 kcal/mol

C=C=C1O[C@H]([C@H:1]([CH3:2])[NH2:3])CN1C → C=C=C1OC([CH:1]=[NH:3])CN1C.[CH4:2] (loss of methane): broken C1–C2, N3–H4; formed C2–H4; Ea = 87.8 ± 2.1 kcal/mol, ΔE +19.3 ± 0.8 kcal/mol

C=C=C1O[C@H]([C@H](C)N)[CH2:1][N:2]1[CH3:3] → C=C=C(O[C@H]([C@H](C)N)[CH3:1])[N:2]=[CH2:3] (rearrangement): broken C1–N2, C3–H4; formed C1–H4; Ea = 95.2 ± 2.1 kcal/mol, ΔE +13.6 ± 0.8 kcal/mol

C=C=C1O[C@H:1]([C@H:2](C)[NH2:3])CN1C → C=C=C1O[CH2:1]CN1C.C[CH:2]=[NH:3] (fragmentation): broken C1–C2, N3–H4; formed C1–H4; Ea = 107.0 ± 0.8 kcal/mol, ΔE +22.9 ± 0.8 kcal/mol

CP[NH:3]C(C)O.N1O[CH:2]=C1[NH2:1] → CP[NH:3]C(C)O.N1O[CH2:2]C1=[NH:1] (exchange): broken N1–H4, N3–H5; formed C2–H5, H4–N3; Ea = 34.2 ± 0.8 kcal/mol, ΔE -11.6 ± 0.8 kcal/mol

C1C[BH:1]CN1.C[C:2]1(C=[S:3])N[CH2:4]1 → C/[C:2](=C\[S:3][BH-:1]1CCNC1)[NH+]=[CH2:4] (two become one): broken C2–C4; formed B1–S3; Ea = 32.4 ± 0.8 kcal/mol, ΔE -12.1 ± 0.8 kcal/mol